Computed reactions and their energies (gas phase, electronic energies; closed-shell steps only)

reaction, reaction energy (kJ/mol)
C=C(S)/N=C1\N=C=NO1>>SC1=NC2(C1)N=C=NO2,80 ± 9
CCSC(=O)[BH2-][NH2+]C1=C2C=[PH]21>>CCSC(=O)[BH2-][NH2+]C#CC=P,-128 ± 3
CCSC(=O)[BH2-][NH2+]C1=C2C=[PH]21>>CCSC1(O)[BH2-][NH2+]C2=C1C=P2,-58 ± 3
C/C=C1/CC=C(N)C1O>>C/C=C1/CC[C@@]2(N)O[C@@H]12,40 ± 3
C/C=C1/CC=C(N)C1O>>CCC1CC=C(N)C1=O,-82 ± 3
C/C=C1/CC=C(N)C1O>>C/C=C1/CCC(=N)C1O,5 ± 3
C/C=C1/CC=C(N)C1O>>C/C=C/C/C=C(/N)C=O,35 ± 3
C/C=C1/CC=C(N)C1O>>CCC1=CC=C(N)C1O,2 ± 3
C/C=C1/CC=C(N)C1O>>CCC1=C(O)C(N)=CC1,-21 ± 3
C=C=N/C(CC)=N\O>>C=C/N=C(/CC)N=O,45 ± 9